Calculated reactions, lowest barriers found (electronic energies, gas phase; products apart; closed-shell steps only; machine-learned potential, ±3 kJ/mol)

Reactions of C=C/C(OCF)=C(/C)Cl
→ CC=C=C(C)Cl.O=CF: activation energy 245 kJ/mol, ΔE = +39 kJ/mol
→ C=C=C(C=C)OCF.Cl: activation energy 316 kJ/mol, ΔE = +137 kJ/mol
→ C=C(Cl)/C(=C/C)OCF: activation energy 342 kJ/mol, ΔE = -6 kJ/mol
→ C=C=C=C(C)Cl.OCF: activation energy 379 kJ/mol, ΔE = +162 kJ/mol